Calculated reactions, lowest barriers found (gas phase, electronic energies; relative to separate molecules; closed-shell steps only)

Reactant: C=CN(C)C.OCC1CN1
Product: C[C@H](OC[C@@H]1CN1)N(C)C
Reaction energy: -63 ± 3 kJ/mol
Barrier: 160 ± 3 kJ/mol

Reactant: C=CN(C)C.OCC1CN1
Product: C[C@H](N(C)C)N1C[C@H]1CO
Reaction energy: -81 ± 3 kJ/mol
Barrier: 244 ± 3 kJ/mol

Reactant: C=CN(C)C.OCC1CN1
Product: CN(C)CCN1CC1CO
Reaction energy: -58 ± 3 kJ/mol
Barrier: 354 ± 3 kJ/mol

Reactant: C#CC1CN1.C=CN(C)C
Product: C#CC1CN1CCN(C)C
Reaction energy: -58 ± 3 kJ/mol
Barrier: 288 ± 3 kJ/mol

Reactant: C=CN(C)C.COC(=O)C1CN1
Product: COC(=O)C1CN1CCN(C)C
Reaction energy: -48 ± 4 kJ/mol
Barrier: 343 ± 4 kJ/mol

Reactant: C1CN1.C=CN(C)C
Product: CC(N(C)C)N1CC1
Reaction energy: -81 ± 2 kJ/mol
Barrier: 192 ± 2 kJ/mol

Reactant: C1CN1.C=CN(C)C
Product: C[C@H]([C@@H]1CN1)N(C)C
Reaction energy: -94 ± 2 kJ/mol
Barrier: 299 ± 2 kJ/mol

Reactant: C1CN1.C=CN(C)C
Product: CN(C)CCC1CN1
Reaction energy: -92 ± 2 kJ/mol
Barrier: 403 ± 3 kJ/mol

Reactant: C=CN(C)C.CP(C)C1CN1
Product: CN(C)[C@H]1CC[C@H](P(C)C)N1
Reaction energy: -183 ± 3 kJ/mol
Barrier: 266 ± 9 kJ/mol

Reactant: C=CN(C)C.CP(C)C1CN1
Product: C[NH+](C)[CH-]CC1(P(C)C)CN1
Reaction energy: 135 ± 3 kJ/mol
Barrier: 306 ± 3 kJ/mol

Reactant: C=CN(C)C.CSC1CN1
Product: CSC1CN1CCN(C)C
Reaction energy: -59 ± 3 kJ/mol
Barrier: 340 ± 3 kJ/mol

Reactant: C=CN(C)C.OCCC1CN1
Product: CN(C)CCOCCC1CN1
Reaction energy: -28 ± 3 kJ/mol
Barrier: 285 ± 3 kJ/mol

Reactant: C=CN(C)C.OCCC1CN1
Product: C[NH+](C)[CH-]C[C@H]1N[C@H]1CCO
Reaction energy: 162 ± 3 kJ/mol
Barrier: 325 ± 3 kJ/mol

Reactant: CC(=O)O.O=C(O)C1CN1
Product: CC(O)(O)OC(=O)C1CN1
Reaction energy: 13 ± 3 kJ/mol
Barrier: 67 ± 3 kJ/mol